Calculated reaction energies (gas phase, electronic energies; products apart; ±0.6 kcal/mol)

C[C:1](c1ccco1)([OH:2])[C:3]#[N:4] → C[C:1](c1ccco1)=[O:2].[C-:3]#[NH+:4] (fragmentation): broken C1–C3, O2–H5; formed N4–H5; reaction energy 24.4 kcal/mol

CC(C#N)([OH:1])[c:2]1cc[cH:3]o1 → C[C@@]1(C#N)[O:1][C@@:2]12C=C[CH2:3]O2 (rearrangement): broken O1–H4; formed O1–C2, C3–H4; reaction energy 24.6 kcal/mol

C[C:1](C#N)([OH:2])[c:3]1ccco1 → C[C:1](C#N)=[O:2].c1co[cH:3]c1 (fragmentation): broken C1–C3, O2–H4; formed C3–H4; reaction energy 16.6 kcal/mol


CN(C)[C:1](C)([OH:2])[C:3]#N → CN(C)[C:1](C)=[O:2].N#[CH:3] (loss of hydrogen cyanide): broken C1–C3, O2–H4; formed C3–H4; reaction energy -1.4 kcal/mol

C[C:1](C#N)([OH:2])[N:3](C)C → C[C:1](C#N)=[O:2].C[NH:3]C (loss of dimethylamine): broken C1–N3, O2–H4; formed N3–H4; reaction energy 15.6 kcal/mol

CN(C)[C:1](C#N)([OH:2])[CH3:3] → CN(C)[C:1](C#N)=[CH2:3].[OH2:2] (loss of water): broken C1–O2, C3–H4; formed O2–H4; reaction energy 11.3 kcal/mol

C[N:3](C)[C:1](O)(C#N)[CH3:2] → C[NH:3]C.N#C[C:1](O)=[CH2:2] (loss of dimethylamine): broken C1–N3, C2–H4; formed N3–H4; reaction energy 23.6 kcal/mol